Isomers, calculated energies in kcal/mol (gas phase, no zero-point energy; best shapes found; ±0.6 kcal/mol)

CC1CC(N)=C(Br)C1  0.0
CC1(C)CC(Br)C1=N  17.8
C[C@]12C[C@@H](Br)[C@@]1(N)C2  29.0